Substituent effects on [R]C(C=C)SC#N, calculated (electronic energies, gas phase; closed-shell steps only; lowest routes found; machine-learned potential, ±0.6 kcal/mol)

R = fluoromethyl: C=CC(CF)SC#N → FC[C@@H]1C[C@H]1N=C=S

| R | barrier (kcal/mol) | reaction energy (kcal/mol) |
|---|---|---|
| methoxy | 50.8 | 3.8 |
| acetamido | 51.5 | 4.8 |
| methylthio | 52.2 | 0.6 |
| mercapto | 55.2 | 1.4 |
| formyl | 55.4 | -3.4 |
| dimethylphosphino | 55.5 | 1.1 |
| tert-butyl | 57.1 | 2.4 |
| silyl | 57.3 | 1.0 |
| trifluoromethoxy | 57.7 | 0.9 |
| methyl | 59.2 | 2.6 |
| dihydroxyboryl | 59.5 | 4.5 |
| aminomethyl | 60.5 | 2.9 |
| chloromethyl | 60.7 | 1.5 |
| fluoromethyl | 61.1 | 1.2 |
| bromo | 61.4 | 2.0 |
| trifluoromethyl | 61.8 | -2.5 |